Calculated relative energies of isomers, kJ/mol (gas phase, no zero-point energy; best shapes found; from a machine-learned potential, ±1.8 kJ/mol)

isomer,energy
N=CS/C=C/Cl,0
N=CC(Cl)C=S,9
S=C1CNC1Cl,41
S[C@H]1C=N[C@H]1Cl,43
Cl[C@@H]1N[C@@H]2S[C@H]12,50
SC1=CNC1Cl,63